Calculated reaction path (gas phase, no zero-point energy; ±0.7 kcal/mol)

C/C(O)=C1/CCCC1(N)O → C/C(O)=C1/CCC=C1N.O (loss of water)

Reactant (Å):
C 0.15 -1.72 -2.05
C 0.54 -0.37 -1.55
O 1.32 0.27 -2.47
C 0.22 0.20 -0.38
C 0.70 1.56 0.07
C 0.31 1.63 1.55
C -0.95 0.77 1.62
C -0.63 -0.42 0.72
N 0.13 -1.38 1.47
O -1.83 -1.06 0.25
H 1.04 -2.32 -2.20
H -0.52 -2.22 -1.35
H -0.35 -1.62 -3.01
H 1.58 1.13 -2.12
H 1.77 1.70 -0.07
H 0.19 2.35 -0.49
H 1.09 1.17 2.16
H 0.15 2.65 1.90
H -1.22 0.45 2.63
H -1.80 1.32 1.20
H -0.47 -1.84 2.14
H 0.50 -2.09 0.85
H -2.27 -0.45 -0.34

Transition state (Å), 52.9 kcal/mol above it:
C 0.09 -1.69 -1.89
C 0.74 -0.43 -1.45
O 1.24 0.28 -2.48
C 0.71 0.09 -0.21
C 0.95 1.55 0.10
C 0.43 1.74 1.55
C -0.47 0.53 1.79
C 0.01 -0.50 0.90
N -0.21 -1.78 1.11
O -2.33 -0.13 0.08
H 0.63 -2.58 -1.57
H -0.93 -1.69 -1.48
H 0.04 -1.71 -2.98
H 1.56 1.13 -2.16
H 2.00 1.85 0.02
H 0.37 2.17 -0.59
H 1.27 1.74 2.25
H -0.10 2.68 1.66
H -0.62 0.23 2.83
H -1.51 0.60 1.25
H -0.94 -2.00 1.77
H -0.11 -2.44 0.35
H -3.18 0.03 -0.34

Product (Å), at +7.0 kcal/mol:
C 0.80 -1.86 -1.94
C 0.89 -0.43 -1.54
O 1.43 0.31 -2.55
C 0.54 0.13 -0.37
C 0.76 1.59 -0.03
C 0.65 1.66 1.51
C -0.08 0.39 1.85
C -0.08 -0.48 0.81
N -0.57 -1.78 0.83
O -3.22 -0.03 0.97
H 0.66 -2.51 -1.09
H -0.01 -2.01 -2.66
H 1.73 -2.14 -2.45
H 1.43 1.24 -2.29
H 1.73 1.96 -0.38
H -0.01 2.21 -0.49
H 1.64 1.68 1.96
H 0.13 2.55 1.84
H -0.46 0.16 2.83
H -2.32 0.30 1.11
H -1.11 -1.98 1.66
H -1.12 -2.00 0.01
H -3.76 0.75 0.90

Changing bonds at start, saddle and product (Å; atoms numbered as listed): C7–H20 1.09, 1.17, 2.37; C8–O10 1.43, 2.50, 3.17; O10–H20 2.56, 1.60, 0.96